Lowest calculated barriers found (gas phase, no zero-point energy; reactants and products apart; machine-learned potential)

reactant: C=C1C(=N)OC1F
product: C=C(C=O)C(=N)F
barrier: 206 ± 2 kJ/mol
reaction energy: -60 ± 2 kJ/mol

reactant: C=C1C(=N)OC1F
product: C=C=C=N.O=CF
barrier: 210 ± 2 kJ/mol
reaction energy: 124 ± 2 kJ/mol

reactant: C=C1C(=N)OC1F
product: C=C=CF.N=C=O
barrier: 261 ± 9 kJ/mol
reaction energy: 62 ± 2 kJ/mol

reactant: C=C1C(=N)OC1F
product: N=C=C(C=O)CF
barrier: 266 ± 3 kJ/mol
reaction energy: 5 ± 2 kJ/mol

reactant: C=C1C(=N)OC1F
product: C=CC(F)OC#N
barrier: 391 ± 2 kJ/mol
reaction energy: 18 ± 2 kJ/mol

reactant: CC(=O)NS(C)(=O)=O.Cl
product: CC(O)(Cl)NS(C)(=O)=O
barrier: 71 ± 3 kJ/mol
reaction energy: -3 ± 3 kJ/mol